Isomers by computed energy, kJ/mol (gas phase, electronic energies; best shapes found; machine-learned potential, ±3 kJ/mol)

C[SiH2]C(C)(C=C=O)C(C)=N < C[SiH2]C(C)(C#C[O-])C(C)=[NH2+] < C[SiH2]C(C)(C#CO)C(C)=N
0, 115, 120

---

C#CC/C(N)=C/C(=O)OC < C#C/C=C(/N)CC(=O)OC < C#CCC(=N)CC(=O)OC < COC1CC(=N)C=C=CO1 < COC1(O)C=C=CC(=N)C1
0, 17, 36, 163, 165

---

CCC(CC)=NC(=O)Cl < C=C(CC)N(C)C(=O)Cl < C/C=C1/COC(Cl)N1C
0, 31, 91

---

N#C/C(N)=C\C(=O)O < N=C1CC(=O)OC1=N < N#CC(=N)CC(=O)O
0, 4, 10

---

N=C(CB(O)O)c1ccc(Cl)cc1 < N=C1CB(O)O[C@@H]2C=C(Cl)C=C[C@H]12 ≈ N=C1CB(O)O[C@@H]2C=C(Cl)C=C[C@@H]12 < N=C1CB(O)OC12C=CC(Cl)=CC2
0, 114, 114, 123

---

FC1=NCCCS1 < FCCCN=C=S < FC(=S)N1CCC1 < C=CC/N=C(/F)S
0, 18, 68, 96